Calculated relative energies of isomers, eV (gas phase, no zero-point energy; best shapes found; from a machine-learned potential, ±0.02 eV)

O=C1CN=C[SiH2]O1 < OC1=CN=C[SiH2]O1 < O=C=C/N=C\[SiH2]O < O=CC/N=C\[SiH]=O < OC1=[O+][SiH-]C=NC1
0.00, 0.60, 1.10, 1.72, 1.84